Isomers, calculated energies in kcal/mol (electronic energies, gas phase; best shapes found; machine-learned potential, ±0.7 kcal/mol)

isomer,energy
C=C1CCCC1(C)C(F)F,0
C=C[C@@H]1CC[C@]1(C)C(F)F,20
CCCC1=C(C(F)F)CC1,24
C=C(CCC1CC1)C(F)F,26
CC1(C(F)F)CCC12CC2,26
CCC(C)(C1=CC1)C(F)F,47
CC(CCC1=CC1)C(F)F,48